Lowest calculated barriers found (gas phase, no zero-point energy; reactants and products apart; closed-shell steps only)

**C=C1C=NN=CC1C**
1. C=C1[C@H]2N=NC[C@@]12C; activation energy 218 ± 9 kJ/mol, energy change 93 ± 2 kJ/mol
2. CC1=CN=N[C@H]2C[C@@H]12; activation energy 278 ± 3 kJ/mol, energy change 35 ± 2 kJ/mol
3. C=C1CN=N[C@H]2C[C@@H]12; activation energy 294 ± 3 kJ/mol, energy change 66 ± 2 kJ/mol
4. C=C1C=NN[C]C1C; activation energy 319 ± 2 kJ/mol, energy change 116 ± 2 kJ/mol
5. C=C1[C]NN=CC1C; activation energy 319 ± 2 kJ/mol, energy change 115 ± 2 kJ/mol

**CC(C(N)=O)N(C)N**
1. CC(C(=N)O)N(C)N; activation energy 201 ± 2 kJ/mol, energy change 56 ± 2 kJ/mol
2. C/C=C(\N)O.CN=N; activation energy 208 ± 3 kJ/mol, energy change 159 ± 2 kJ/mol
3. C/C(=C(\N)O)N(C)N; activation energy 236 ± 2 kJ/mol, energy change 100 ± 2 kJ/mol
4. C[C@H]1N(C)N[C@]1(N)O; activation energy 282 ± 3 kJ/mol, energy change 100 ± 2 kJ/mol
5. C/C(=C(/N)O)N(C)N; activation energy 286 ± 2 kJ/mol, energy change 102 ± 2 kJ/mol
6. C/C=N\C.NC(N)=O; activation energy 311 ± 2 kJ/mol, energy change -47 ± 2 kJ/mol
7. C=NC(C)C(N)=O.N; activation energy 315 ± 2 kJ/mol, energy change -42 ± 2 kJ/mol
8. CCN(C)N.N=C=O; activation energy 377 ± 2 kJ/mol, energy change 77 ± 2 kJ/mol

**C=C=CC(C)(C)C(C)Cl**
1. C=C=CC(C)(C)C=C.Cl; activation energy 235 ± 3 kJ/mol, energy change 89 ± 3 kJ/mol
2. C#CC.C=C(C)C(C)Cl; activation energy 257 ± 3 kJ/mol, energy change 98 ± 3 kJ/mol
3. C=CC=C(C)C.C=CCl; activation energy 259 ± 3 kJ/mol, energy change 53 ± 3 kJ/mol
4. C=C=CC(C)(Cl)C(C)C; activation energy 268 ± 3 kJ/mol, energy change 2 ± 3 kJ/mol

**C=CC(N)/C(C)=C(/F)S**
1. C[C@H]1[C@@H](N)[C@@]1(C)C(F)=S; activation energy 98 ± 3 kJ/mol, energy change -15 ± 3 kJ/mol
2. C=CC(N)C(C)=C=S.F; activation energy 200 ± 3 kJ/mol, energy change 47 ± 3 kJ/mol
3. CC1=C(F)S[C@H](C)[C@@H]1N; activation energy 216 ± 3 kJ/mol, energy change -92 ± 3 kJ/mol

**C=C(NS)/C(N)=C/CN**
1. NCC1CC(NS)=C1N; activation energy 185 ± 3 kJ/mol, energy change 40 ± 3 kJ/mol
2. CC(=[NH+]/[S-])/C(N)=C/CN; activation energy 214 ± 3 kJ/mol, energy change -14 ± 3 kJ/mol
3. CC(=N/S)/C(N)=C/CN; activation energy 260 ± 3 kJ/mol, energy change -8 ± 3 kJ/mol
4. C/C(NS)=C(\N)C1CN1; activation energy 348 ± 3 kJ/mol, energy change 65 ± 3 kJ/mol
5. C=C(NS)[C@H](N)[C@H]1CN1; activation energy 376 ± 3 kJ/mol, energy change 75 ± 3 kJ/mol
6. N=C1CC(CN)C1=N.S; activation energy 398 ± 3 kJ/mol, energy change 48 ± 3 kJ/mol

**C/N=C1\OCSCC(C)N1C**
1. C=CCSCO/C(=N/C)NC; activation energy 322 ± 3 kJ/mol, energy change 52 ± 3 kJ/mol
2. C/N=C1\OC[SH+][CH-]C(C)N1C; activation energy 381 ± 3 kJ/mol, energy change 257 ± 3 kJ/mol

**CCC(F)=C=C1CC1**
1. C=C.FC#CC1CC1; activation energy 247 ± 2 kJ/mol, energy change 144 ± 2 kJ/mol
2. C/C=C(\F)C#CCC; activation energy 249 ± 2 kJ/mol, energy change -91 ± 2 kJ/mol
3. C=CC=C=C(F)CC; activation energy 257 ± 2 kJ/mol, energy change -79 ± 2 kJ/mol
4. CC=C=C=C1CC1.F; activation energy 285 ± 2 kJ/mol, energy change 75 ± 2 kJ/mol
5. CCC#CC1=CC1.F; activation energy 307 ± 2 kJ/mol, energy change 96 ± 2 kJ/mol
6. C=CC#CC(F)CC; activation energy 416 ± 9 kJ/mol, energy change -77 ± 2 kJ/mol

**COC/C(C)=C(\N)OC**
1. C=C(C)C(=N)OC.CO; activation energy 131 ± 3 kJ/mol, energy change 7 ± 3 kJ/mol
2. C=C(C)C(N)OC.C=O; activation energy 214 ± 3 kJ/mol, energy change 49 ± 3 kJ/mol
3. COCC(C)(C)C(N)=O; activation energy 216 ± 9 kJ/mol, energy change -163 ± 3 kJ/mol
4. CO.COCC(C)=C=N; activation energy 249 ± 3 kJ/mol, energy change 107 ± 3 kJ/mol

**CC[C@]1(Br)C[C@]1(C)F**
1. C=C(CC)C(C)(F)Br; activation energy 186 ± 2 kJ/mol, energy change -35 ± 2 kJ/mol
2. C=C(C)C(F)(Br)CC; activation energy 255 ± 2 kJ/mol, energy change -37 ± 2 kJ/mol
3. Br.C/C=C1\CC1(C)F; activation energy 265 ± 3 kJ/mol, energy change 127 ± 3 kJ/mol
4. Br.CCC1=CC1(C)F; activation energy 275 ± 2 kJ/mol, energy change 149 ± 2 kJ/mol
5. C=C1CC1(Br)CC.F; activation energy 296 ± 2 kJ/mol, energy change 103 ± 2 kJ/mol
6. CCC(Br)/C=C(\C)F; activation energy 299 ± 3 kJ/mol, energy change -40 ± 2 kJ/mol
7. CC/C(Br)=C\C(C)F; activation energy 302 ± 2 kJ/mol, energy change -28 ± 2 kJ/mol
8. CCC1(Br)C=C1C.F; activation energy 303 ± 2 kJ/mol, energy change 124 ± 2 kJ/mol
9. C=C(F)C(C)(Br)CC; activation energy 316 ± 9 kJ/mol, energy change -34 ± 2 kJ/mol
10. CC[C@H]1[C@@H](Br)[C@]1(C)F; activation energy 365 ± 3 kJ/mol, energy change 7 ± 2 kJ/mol

**CCN(N)C(C)(S)CC**
1. C/C=N/C(C)(S)CC.N; activation energy 272 ± 9 kJ/mol, energy change -60 ± 3 kJ/mol
2. C=C.CCC(C)(S)NN; activation energy 300 ± 3 kJ/mol, energy change 88 ± 3 kJ/mol
3. C.CCC(=S)N(N)CC; activation energy 305 ± 3 kJ/mol, energy change -6 ± 3 kJ/mol
4. CC.CCN(N)C(C)=S; activation energy 318 ± 3 kJ/mol, energy change 10 ± 3 kJ/mol
5. CCC(C)=S.CCNN; activation energy 326 ± 3 kJ/mol, energy change 67 ± 3 kJ/mol

**CC1OC=CS1.O=C(O)OCO**
1. C[C@H]1OC[C@H](OCOC(=O)O)S1; activation energy 214 ± 4 kJ/mol, energy change -47 ± 4 kJ/mol
2. CC1OC(C(O)(O)OCO)=CS1; activation energy 295 ± 4 kJ/mol, energy change 22 ± 4 kJ/mol

**CC(/C=C/Br)=N/CF**
1. CC(=C/CBr)/N=C/F; activation energy 137 ± 3 kJ/mol, energy change -36 ± 2 kJ/mol
2. CC(=C/CBr)/N=C\F; activation energy 141 ± 2 kJ/mol, energy change -35 ± 2 kJ/mol
3. C=N/C(C)=C\C(F)Br; activation energy 182 ± 2 kJ/mol, energy change 9 ± 2 kJ/mol
4. C=NC(C)=C=CBr.F; activation energy 224 ± 2 kJ/mol, energy change 119 ± 2 kJ/mol
5. C[C@]1(/N=C/F)C[C@@H]1Br; activation energy 245 ± 2 kJ/mol, energy change 21 ± 2 kJ/mol
6. C=C(/C=C/Br)NCF; activation energy 264 ± 2 kJ/mol, energy change -8 ± 2 kJ/mol
7. C[C-](/C=C/Br)/[NH+]=C/F; activation energy 314 ± 2 kJ/mol, energy change 141 ± 2 kJ/mol